Loss of ammonia: 6 computed examples (gas phase, no zero-point energy; products apart; closed-shell steps only; ±0.7 kcal/mol)

barrier, reaction energy in kcal/mol
CC(N)(S)CCCN>>C=CCC(C)(N)S.N  73.2  13.0
CC(C)/C(ON)=C(\O)S>>CC(C)C(=O)C(O)=S.N  13.8  -53.0
NC1CCC=CC1=C=O>>N.O=C=C1C=CCC=C1  75.9  12.0
C=C1CC(O)CC(N(C)N)=N1>>C=NC1=NC(=C)CC(O)C1.N  67.0  -3.2
CN[C@H](O)[C@@H](C)CN(C)N>>C=NC[C@H](C)[C@@H](O)NC.N  73.3  -11.0
CC[C@](C)(N)[C@H](F)C(=O)F>>C/C=C(/C)C(F)C(=O)F.N  76.4  16.0